Calculated reactions, lowest barriers found (gas phase, electronic energies; reactants and products apart; ±0.04 eV)

reaction, barrier, reaction energy (eV)
C=C=CC1CS1.Oc1nnc(O)[nH]1 >> O[C@]12N=N[C@](O)(C/C1=C\[C@@H]1CS1)N2  1.34  -0.60
C=C=CC1CS1.Oc1nnc(O)[nH]1 >> C/C(=C/C1CS1)n1c(O)nnc1O  2.31  -1.55
C=C=CC1CS1.Oc1nnc(O)[nH]1 >> C=C(CC1CS1)n1c(O)nnc1O  2.63  -1.42
C=C=CC1CS1.Oc1nnc(O)[nH]1 >> C=C=CC1CS1.Oc1nnc([OH2+])[n-]1  3.06  +2.64